Calculated reactions, lowest barriers found (gas phase, no zero-point energy; products apart; closed-shell steps only)

reaction, barrier, reaction energy (kcal/mol)
C[C@H](O)O[C@@H](O)N(C)N>>CC=O.CN(N)C(O)O,51.0 ± 0.6,+14.4 ± 0.6
C[C@H](O)O[C@@H](O)N(C)N>>C=N[C@H](O)O[C@H](C)O.N,68.2 ± 2.1,-4.7 ± 0.6
O=C=C1S[C@H]2CN[C@@H]1C2>>OC#CSC1CC=NC1,47.4 ± 0.6,+33.1 ± 0.6
O=C=C1S[C@H]2CN[C@@H]1C2>>O=C=CSC1CC=NC1,53.8 ± 0.6,+2.2 ± 0.6
O=C=C1S[C@H]2CN[C@@H]1C2>>O=CC(=S)C1CC=CN1,60.9 ± 0.6,+3.9 ± 0.6
O=C=C1S[C@H]2CN[C@@H]1C2>>O=C=C(S)C1C=CCN1,69.9 ± 0.6,+10.5 ± 0.7
CCO[C@H](C=S)[C@@H](C)O>>CCO[C@H]1[C@@H](C)O[C@@H]1S,41.9 ± 0.6,+7.0 ± 0.6
CCO[C@H](C=S)[C@@H](C)O>>C=CO.CCO/C=C\S,45.0 ± 0.7,+21.7 ± 0.6
CCO[C@H](C=S)[C@@H](C)O>>CCO/C(=C/S)C(C)O,62.9 ± 0.6,-4.0 ± 0.6
CCO[C@H](C=S)[C@@H](C)O>>C=CC(C=S)OCC.O,73.2 ± 0.6,+16.4 ± 0.6
CCO[C@H](C=S)[C@@H](C)O>>CCO[C@@H]1CSO[C@@H]1C,73.6 ± 0.6,+0.5 ± 0.7
CC1NCN1CO>>C=O.CC1NCN1,43.0 ± 0.5,+20.2 ± 0.5
CC1NCN1CO>>C=NCO.CC=N,45.8 ± 0.5,+7.1 ± 0.5
CC1NCN1CO>>C/C=N\CO.C=N,49.4 ± 0.5,+10.0 ± 0.5
CC1NCN1CO>>C/C=N/CO.C=N,52.5 ± 0.6,+7.2 ± 0.5
CC1NCN1CO>>C=CN(CN)CO,70.6 ± 0.5,-12.3 ± 0.5
CCC1C=NC(C)=CC1>>CCC1=CN=C(C)CC1,42.8 ± 0.6,-3.8 ± 0.6
CCC1C=NC(C)=CC1>>CCC1C=CC(C)=NC1,43.1 ± 0.7,-0.9 ± 0.6
CCC1C=NC(C)=CC1>>CC[C@]12CN=C(C)[C@H]1C2,60.0 ± 0.6,+5.1 ± 0.6
CCC1C=NC(C)=CC1>>CCC1CC=CN=C1C,60.9 ± 0.6,-1.2 ± 0.6
CCC1C=NC(C)=CC1>>CC1=N[C@H]2[C@H](C)[C@H]2CC1,64.2 ± 0.7,+5.8 ± 0.6
CCC1C=NC(C)=CC1>>C[C@@]12CC[C@@H](C=N1)CC2,64.3 ± 2.1,-13.9 ± 0.6
CCC1C=NC(C)=CC1>>CC[C@H]1[C@H]2CC(C)=N[C@@H]12,65.4 ± 0.6,+7.0 ± 0.6
C=CN1OCC/C1=N\C>>C#C.CNC1=NOCC1,59.8 ± 0.6,+29.8 ± 0.6
C/C=C(\CC)P(F)C(C)F>>C=CF.CCC(CC)=PF,55.3 ± 0.7,+25.1 ± 0.7
C/C=C(\CC)P(F)C(C)F>>C=CP(F)/C(=C/C)CC.F,61.0 ± 0.7,+11.4 ± 0.7
C/C=C(\CC)P(F)C(C)F>>CC#CCC.CC(F)PF,71.7 ± 0.7,+41.0 ± 0.7
C/C=C(\CC)P(F)C(C)F>>C/C=C(CC)/P=C(/C)F.F,72.1 ± 0.7,+36.1 ± 0.7
C/C=C(\CC)P(F)C(C)F>>C/C=C(CC)/P=C(\C)F.F,72.2 ± 0.7,+37.5 ± 0.7
C/C=C(\CC)P(F)C(C)F>>C=C/C(CC)=P\C(C)F.F,80.3 ± 0.8,+38.1 ± 0.7
C/C=C(\CC)P(F)C(C)F>>C.C=CC(=C)P(F)C(C)F,83.2 ± 0.7,+21.4 ± 0.7
CO[C@]1(Br)S[C@H]1C1=C(F)CC1>>C=C(F)C(=C)[C@@H]1S[C@@]1(Br)OC,38.2 ± 0.8,-8.2 ± 0.8
CO[C@]1(Br)S[C@H]1C1=C(F)CC1>>COC(=S)/C=C1/CCC1(F)Br,43.0 ± 0.8,-17.7 ± 0.8
CO[C@]1(Br)S[C@H]1C1=C(F)CC1>>COC(S)(Br)/C=C1\CC=C1F,52.2 ± 0.8,+3.3 ± 0.8
CO[C@]1(Br)S[C@H]1C1=C(F)CC1>>COC(C(=S)Br)C1=C(F)CC1,52.9 ± 0.8,+2.3 ± 0.8
CO[C@]1(Br)S[C@H]1C1=C(F)CC1>>CO.FC1=C(C2=C(Br)S2)CC1,76.8 ± 0.8,+47.8 ± 0.8
C=C(C)C1(Cl)C=C(Cl)C1>>C=C(Cl)/C=C(/Cl)C(=C)C,32.7 ± 0.7,-4.2 ± 0.6
C=C(C)C1(Cl)C=C(Cl)C1>>C=C(C)C1=CC(Cl)=C1.Cl,56.9 ± 0.7,+47.0 ± 0.6
C=C(C)C1(Cl)C=C(Cl)C1>>CC1(C)[C@H]2C(Cl)=C[C@]21Cl,65.2 ± 0.6,+18.9 ± 0.6
C=C(C)C1(Cl)C=C(Cl)C1>>C[C@]12C[C@]3(Cl)C[C@@]1(Cl)[C@@H]32,66.3 ± 0.7,+12.2 ± 0.6
C=C(C)C1(Cl)C=C(Cl)C1>>C[C@H]1C[C@@H]2C(Cl)=C[C@]12Cl,74.0 ± 0.7,+4.7 ± 0.6
N/C=C1/CNC=C(S)C(=O)O1>>C=C1OC(=O)[C@](S)(C=N)[C@H]1N,39.4 ± 0.9,-3.3 ± 0.8
N/C=C1/CNC=C(S)C(=O)O1>>N[C@H]1C(=O)CN[C@H]1C(S)=C=O,50.8 ± 0.8,+6.3 ± 0.8
N/C=C1/CNC=C(S)C(=O)O1>>[NH2+]=CC1CN=CC(S)=C([O-])O1,71.7 ± 0.8,+43.1 ± 0.8
N/C=C1/CNC=C(S)C(=O)O1>>N/C=C1/CN2C=C(S)C2(O)O1,73.6 ± 0.8,+33.3 ± 0.8
C#C/C(OC)=C1/CN([SiH3])C1=S>>COC1=C=CSC2=C1CN2[SiH3],15.1 ± 0.8,+13.9 ± 0.8
C#C/C(OC)=C1/CN([SiH3])C1=S>>C=C=C=C1CN([SiH3])C1=S.C=O,56.2 ± 0.8,+19.8 ± 0.8
NCSN=O>>C=N.ON=S,33.9 ± 0.4,+29.1 ± 0.4
NCSN=O>>N=O.NC=S,36.0 ± 0.4,+16.1 ± 0.3
NCSN=O>>NCON=S,36.5 ± 0.4,+7.2 ± 0.4
NCSN=O>>NC(S)N=O,63.6 ± 2.1,+5.5 ± 0.3